Computed reactant, transition state and product (electronic energies, gas phase; machine-learned potential, ±0.03 eV)

O=C(Cl)O[C@@H]1C[C@@H]1F → C=CC(F)OC(=O)Cl

12
reactant, positions in Å
O 1.86 -1.61 0.05
C 1.87 -0.62 -0.62
Cl 3.30 0.05 -1.34
O 0.83 0.13 -0.96
C -0.39 -0.30 -0.38
C -1.37 0.80 -0.13
C -0.66 0.15 1.01
F 0.33 0.87 1.61
H -0.70 -1.28 -0.70
H -1.02 1.79 -0.38
H -2.42 0.60 -0.27
H -1.17 -0.50 1.70

12
transition state, 2.13 eV above the reactant
O 1.77 -1.10 0.38
C 1.79 -0.52 -0.69
Cl 3.35 -0.40 -1.55
O 0.84 0.05 -1.31
C -0.64 -0.10 -0.28
C -1.51 0.99 -0.23
C -0.25 -0.25 1.07
F 0.27 0.74 1.73
H -1.01 -1.02 -0.73
H -1.27 1.86 0.35
H -2.44 0.97 -0.79
H -0.45 -1.13 1.66

12
product, -0.57 eV relative to the reactant
O 1.46 -0.71 0.22
C 1.82 -0.01 -0.86
Cl 3.27 -0.73 -1.50
O 1.29 0.94 -1.33
C -0.95 -0.38 0.01
C -1.83 0.61 -0.11
C 0.26 -0.30 0.88
F 0.43 0.95 1.40
H -1.09 -1.33 -0.48
H -1.69 1.55 0.39
H -2.71 0.48 -0.73
H 0.20 -1.00 1.71

Bond lengths, start to saddle to product (Å; atoms in order): O4-C5 1.41, 1.81, 2.93; C6-C7 1.49, 2.19, 2.49; O1-C7 3.22, 2.30, 1.43


FCNOC1CCSCO1 → C=NOC1CCSCO1.F (loss of hydrogen fluoride)

20
reactant, positions in Å
F -1.91 1.31 -2.21
C -0.56 1.43 -2.56
N 0.33 1.34 -1.47
O 0.29 0.04 -0.89
C -0.63 -0.04 0.19
C -0.64 -1.48 0.64
C 0.69 -1.94 1.23
S 1.12 -0.92 2.66
C 1.00 0.65 1.77
O -0.27 0.88 1.20
H -0.43 2.41 -3.01
H -0.35 0.63 -3.26
H 0.12 2.00 -0.73
H -1.61 0.29 -0.14
H -0.90 -2.10 -0.23
H -1.42 -1.59 1.38
H 1.49 -1.88 0.49
H 0.62 -2.96 1.59
H 1.77 0.67 1.00
H 1.17 1.44 2.49

20
transition state, 2.09 eV above the reactant
F -2.04 2.15 -1.52
C -0.31 1.33 -2.72
N 0.11 1.27 -1.52
O 0.31 0.05 -0.92
C -0.60 -0.04 0.21
C -0.60 -1.50 0.62
C 0.72 -1.97 1.20
S 1.15 -0.98 2.65
C 1.06 0.59 1.78
O -0.21 0.86 1.20
H -0.54 2.30 -3.11
H -0.33 0.42 -3.31
H -0.25 2.02 -0.91
H -1.58 0.32 -0.13
H -0.87 -2.09 -0.26
H -1.39 -1.62 1.36
H 1.53 -1.91 0.47
H 0.65 -3.00 1.54
H 1.83 0.62 1.01
H 1.23 1.38 2.50

20
product, -0.17 eV relative to the reactant
F -1.46 3.43 -0.64
C 0.48 1.34 -2.59
N -0.21 1.20 -1.53
O -0.08 -0.08 -1.00
C -0.85 -0.17 0.20
C -0.82 -1.63 0.60
C 0.56 -2.11 1.01
S 1.17 -1.14 2.41
C 0.95 0.45 1.60
O -0.38 0.70 1.18
H 0.43 2.30 -3.07
H 1.09 0.53 -2.99
H -1.06 2.61 -0.82
H -1.87 0.18 -0.00
H -1.19 -2.22 -0.24
H -1.51 -1.76 1.43
H 1.27 -2.02 0.18
H 0.54 -3.15 1.33
H 1.63 0.51 0.74
H 1.20 1.23 2.31

Changing bonds at start, saddle and product (Å; atoms numbered as listed): F1-C2 1.40, 2.27, 3.46; N3-H13 1.02, 1.03, 1.79; F1-H13 2.61, 1.91, 0.94


C=NC(C)c1ccc(C)o1 → C#N.C/C=C1/CC=C(C)O1 (loss of hydrogen cyanide)

21
reactant, positions in Å
C 0.55 -2.40 0.93
N 0.15 -1.71 1.92
C 0.05 -0.25 1.78
C -1.36 0.15 2.19
C 0.43 0.31 0.46
C 1.56 0.91 -0.00
C 1.34 1.18 -1.39
C 0.09 0.73 -1.68
C -0.73 0.72 -2.91
O -0.47 0.19 -0.56
H 0.83 -1.98 -0.04
H 0.62 -3.47 1.05
H 0.75 0.16 2.51
H -1.45 1.24 2.23
H -1.60 -0.27 3.16
H -2.08 -0.22 1.46
H 2.44 1.12 0.58
H 2.02 1.65 -2.09
H -1.03 -0.30 -3.17
H -0.15 1.12 -3.74
H -1.63 1.32 -2.79

21
transition state, 2.19 eV above the reactant
C 1.32 -2.05 0.91
N 0.42 -1.94 1.70
C -0.19 0.20 1.81
C -1.60 0.07 2.27
C 0.17 0.53 0.54
C 1.48 0.44 -0.04
C 1.25 0.61 -1.47
C -0.08 0.64 -1.66
C -0.92 0.74 -2.88
O -0.77 0.56 -0.48
H 1.64 -0.91 0.25
H 1.93 -2.87 0.57
H 0.58 0.30 2.56
H -1.95 0.99 2.73
H -1.67 -0.73 3.00
H -2.26 -0.17 1.43
H 2.35 0.81 0.47
H 2.00 0.67 -2.25
H -1.56 -0.14 -2.98
H -0.29 0.82 -3.76
H -1.56 1.62 -2.82

21
product, 0.47 eV relative to the reactant
C -1.14 -2.57 0.48
N -1.26 -3.67 0.79
C 0.12 0.63 1.92
C -1.31 0.59 2.35
C 0.54 0.53 0.66
C 1.95 0.56 0.10
C 1.67 0.42 -1.37
C 0.36 0.30 -1.56
C -0.46 0.14 -2.78
O -0.37 0.34 -0.38
H 2.55 -0.26 0.49
H -1.03 -1.54 0.18
H 0.88 0.76 2.68
H -1.58 1.50 2.90
H -1.50 -0.25 3.02
H -1.98 0.51 1.50
H 2.45 1.49 0.35
H 2.42 0.42 -2.15
H -1.02 -0.80 -2.74
H 0.18 0.13 -3.66
H -1.17 0.95 -2.87

Bond lengths, start to saddle to product (Å; atoms in order): C1-H11 1.09, 1.35, 4.36; N2-C3 1.47, 2.23, 4.66; C6-H11 2.98, 1.39, 1.09